Isomers, calculated energies in kcal/mol (gas phase, electronic energies; best shapes found; ±0.6 kcal/mol)

| isomer | energy |
|---|---|
| O=C(O)C1C=CC=CC=C1 | 0.0 |
| O=C(O)[C@@H]1[C@@H]2C=CC=C[C@@H]21 | 7.5 |
| O[C@@H]1O[C@@H]2C=CC=CC1=C2 | 57.4 |

| isomer | energy |
|---|---|
| CC(=O)ONC(=S)NBr | 0.0 |
| CC(=O)ON/C(S)=N\Br | 3.4 |
| CC(=O)O/N=C(\S)NBr | 7.1 |
| CC(=O)O/N=C(/S)NBr | 8.7 |
| CC(=O)O[NH2+]/C([S-])=N/Br | 19.7 |
| C=C1ONC(S)(NBr)O1 | 31.4 |